Hydrogen transfer between molecules, calculated reaction energy (electronic energies, gas phase; relative to separate molecules; products in contact)

reaction energy in kcal/mol
CC(=O)Cl.[CH2-][S+](C)C → C=C([O-])Cl.C[S+](C)C: -5.8 ± 0.6
NCCC(=O)Cl.O=[O+][O-] → [NH2+]=CCC(=O)Cl.[O-]OO: 8.1 ± 2.1
C=CN(C)C.CS(=O)(=O)CC(=O)Cl → C=S(=O)([O-])CC(=O)Cl.CC=[N+](C)C: 23.4 ± 0.9
C=CN(C)C.O=C(Cl)COC(F)(F)F → CC=[N+](C)C.[O-]/C(Cl)=C\OC(F)(F)F: 13.7 ± 1.0
C#[N+][O-].O=C(Cl)Cc1ccc(F)cc1 → C=[N+]=O.[O-]/C(Cl)=C\c1ccc(F)cc1: 23.2 ± 2.2
O=CCC(=O)Cl.c1cc[nH]c1 → C1=CC[NH+]=C1.O=C(Cl)/C=C\[O-]: 33.2 ± 0.8